Easiest calculated reactions found for O/C=C\C1CC1, by partner (gas phase, no zero-point energy; reactants and products apart; closed-shell steps only)

| partner | products | barrier (kJ/mol) | reaction energy (kJ/mol) |
|---|---|---|---|
| phosphaethene | CPC(C=O)C1CC1 | 47 ± 2 | -149 ± 2 |
| cyclopentadiene | O[C@H]1[C@@H](C2CC2)[C@H]2C=C[C@@H]1C2 | 99 ± 2 | -101 ± 2 |
| 1,3-butadiene | O[C@H]1CC=CC[C@H]1C1CC1 | 117 ± 2 | -173 ± 2 |
| vinyl alcohol | O=CCC(O)CC1CC1 | 122 ± 2 | -127 ± 2 |
| formonitrile oxide | O/N=C\O/C=C\C1CC1 | 125 ± 3 | -99 ± 3 |
| isoprene | CC1=CC[C@H](O)[C@H](C2CC2)C1 | 129 ± 2 | -168 ± 2 |
| imidazole | O=C[C@H](C1CC1)[C@@H]1CNC=N1 | 160 ± 3 | -39 ± 3 |
| silane | C=CC1CC1.O[SiH3] | 239 ± 2 | -146 ± 2 |
| ethanol | CCOC(CO)C1CC1 | 248 ± 2 | -59 ± 2 |